Easiest reactions found, calculated (gas phase, no zero-point energy; relative to separate molecules; machine-learned potential, ±4 kJ/mol)

reactant: C=C(C)OC1(F)OO1
product: CC(=O)COC(=O)F
barrier: 52 kJ/mol
reaction energy: -388 kJ/mol

---

reactant: NC1=C(Cl)C1N.NCC(=S)CO
product: N/C=C(\CO)S[C@@]1(Cl)[C@H](N)[C@@H]1N
barrier: 81 kJ/mol
reaction energy: -190 kJ/mol

reactant: NC1=C(Cl)C1N.NCC(=S)CO
product: NCC(=S)CO[C@@]1(N)[C@H](Cl)[C@@H]1N
barrier: 152 kJ/mol
reaction energy: -148 kJ/mol